C/C=C/NC(C)=O with 8 partners: lowest computed barriers found (gas phase, electronic energies; relative to separate molecules; machine-learned potential, ±0.7 kcal/mol)

| partner | products | barrier (kcal/mol) | reaction energy (kcal/mol) |
|---|---|---|---|
| methylborane | CBC(CC)NC(C)=O | -0.4 | -29.9 |
| nitrone | CC(=O)N[C@@H]1ON(C)C[C@H]1C | 14.5 | -33.0 |
| diazomethane | CC(=O)N[C@@H]1CN=N[C@H]1C | 16.0 | -34.9 |
| imidazole | CC(=O)/N=C/C(C)C1NC=CN1 | 34.1 | 16.4 |
| vinyl alcohol | CC(=O)NCC(C)CC=O | 34.3 | -31.1 |
| hydrogen cyanide | C=CC(C=N)NC(C)=O | 39.1 | -5.9 |
| methyl vinyl ether | C/C=C/N=C(/C)OC(C)OC | 41.2 | -2.2 |
| water | C/C=C/NC(C)(O)O | 44.6 | 5.3 |